[R]C=N with pyrrole (addition): computed barriers for 6 substituents R (electronic energies, gas phase; relative to separate molecules; closed-shell steps only; lowest routes found; ±0.7 kcal/mol)

R = chloromethyl: N=CCCl.c1cc[nH]c1 → ClCCNC1C=CN=C1

R,barrier / kcal/mol,reaction energy / kcal/mol
silyl,55.0,4.0
H,58.8,4.2
trifluoromethyl,59.5,2.7
chloromethyl,62.7,6.0
dihydroxyboryl,62.9,10.6
trifluoromethoxy,68.9,7.6